Isomers, calculated energies in kcal/mol (electronic energies, gas phase; best shapes found; machine-learned potential, ±0.6 kcal/mol)

| isomer | energy |
|---|---|
| CCS(=O)OC(C)=N | 0.0 |
| CC(=N)OCS(C)=O | 10.2 |
| [CH2-][S+]1COC(C)(N)O1 | 27.4 |
| [CH2-][S+](O)COC(C)=N | 38.3 |
| CC(=N)O[CH-][S+](C)O | 38.6 |